Easiest computed reactions found for O=S(=O)(Cl)CO, by partner (gas phase, electronic energies; reactants and products apart; from a machine-learned potential, ±3 kJ/mol)

- hydrogen fluoride → C=O.F.O=S(O)Cl (barrier 72 kJ/mol, reaction energy 65 kJ/mol)
- hydrogen chloride → C=O.Cl.O=S(O)Cl (barrier 77 kJ/mol, reaction energy 65 kJ/mol)
- methylborane → CBO[SH](=O)(Cl)CO (barrier 79 kJ/mol, reaction energy -34 kJ/mol)
- hydroxyborane → O=[SH](Cl)(CO)OBO (barrier 102 kJ/mol, reaction energy -9 kJ/mol)
- formonitrile oxide → O=S1(Cl)(CO)OC=NO1 (barrier 143 kJ/mol, reaction energy 9 kJ/mol)
- vinyl alcohol → O=S(=O)(CO)CC(O)Cl (barrier 163 kJ/mol, reaction energy -95 kJ/mol)
- 1-methoxybutadiene → CO/C=C/C(C)OS(=O)(Cl)=CO (barrier 203 kJ/mol, reaction energy 141 kJ/mol)
- 1,3-butadiene → C=CCCOCS(=O)(=O)Cl (barrier 221 kJ/mol, reaction energy -45 kJ/mol)